Computed reactions, easiest found (gas phase, electronic energies; products apart; closed-shell steps only)

product, reaction energy, barrier (kcal/mol)

**C=C(S)C(=O)O**
C=C1SC1(O)O	34.1 ± 0.4	38.3 ± 0.5
CC(=[SH+])C(=O)[O-]	39.5 ± 0.5	55.1 ± 0.4
OC1(O)CC1=S	48.3 ± 0.5	57.4 ± 0.4
CC(=S)C(=O)O	-0.9 ± 0.4	61.5 ± 0.4
C=C=S.O[C]O	71.7 ± 0.4	71.6 ± 0.4
C=CS.O=C=O	-3.1 ± 0.4	72.6 ± 0.4
C=C=S.O=CO	29.2 ± 0.4	86.8 ± 0.4

* * *

**FC1(F)C=CCC1**
F.FC1=CCC=C1	19.7 ± 0.5	61.7 ± 0.5
F.FC1=CC=CC1	20.8 ± 0.5	62.0 ± 0.5
FC1=CC(F)CC1	7.8 ± 0.5	64.8 ± 0.5
F[C@@H]1[C@@H]2CC[C@]12F	41.9 ± 0.5	69.9 ± 0.5
F.FC1=C=CCC1	81.3 ± 0.5	81.3 ± 0.5

* * *

**C=C(N)CN=O**
C=C([NH-])C[NH+]=O	30.4 ± 2.0	41.0 ± 2.1
C=C=N.C=NO	16.6 ± 0.4	46.7 ± 0.4
NC12CON1C2	16.7 ± 0.4	51.8 ± 0.4
NC1C=NOC1	-19.4 ± 0.4	58.5 ± 0.4
C=C(N)/C=N/O	-19.6 ± 0.4	60.1 ± 0.4

* * *

**FC[C@@H]1SS[C@H]2N[C@@]12Br**
N=C1[C@H](CF)SS[C@@H]1Br	-15.5 ± 0.7	32.2 ± 0.7
Br.FC[C@@H]1SS[C@H]2N=C12	36.5 ± 0.6	60.1 ± 0.6
FC[C@H](SS)[C@@]1(Br)C=N1	22.1 ± 0.7	65.2 ± 0.7
C=C1SS[C@H]2N[C@@]12Br.F	14.1 ± 0.6	69.8 ± 0.6